Computed activation energies (gas phase, no zero-point energy; closed-shell steps only; from a machine-learned potential)

product, barrier (kJ/mol)

CC(=N)B(O)O
C=C(N)B(O)O	302 ± 2
CC=N.O=BO	323 ± 2
CC1=NB1O.O	347 ± 2
C/C=N/B(O)O	412 ± 9
C.N#CB(O)O	415 ± 2

---

N=C(Br)CO
Br.N#CCO	154 ± 2
Br.N=C=CO	197 ± 2
Br.N=C1CO1	236 ± 2
Br.N=CC=O	266 ± 2
N=C(O)CBr	285 ± 2
NC1(Br)CO1	330 ± 2
OC/C=N\Br	379 ± 2
C=C(Br)NO	390 ± 9
N=C(Br)C=O.[H][H]	410 ± 2

---

CC(=N)CC#N
C=C=N.CC#N	209 ± 2
C/C(N)=C\C#N	239 ± 2
C=C(N)CC#N	295 ± 2
CC(=N)C1C=N1	339 ± 9
C=C=N.C=C=N	341 ± 2
C=C=NC(C)=N	343 ± 2
Cc1ccn[nH]1	356 ± 2
CC#N.CC#N	385 ± 2
CC1=NC(=N)C1	389 ± 2
C.N#CCC#N	430 ± 2

---

N=C(CCO)CC(F)F
C=C(N)CC(F)F.C=O	189 ± 3
C=CC(=N)CC(F)F.O	277 ± 3
N/C(=C\C(F)F)CCO	280 ± 3
N/C(=C/C(F)F)CCO	283 ± 3
C=O.CC(=N)CC(F)F	405 ± 3
CC(O)C(=N)CC(F)F	440 ± 3
CCO.N#CCC(F)F	440 ± 3

---

CP(C)C(=N)CCCO
CP(C)C1(N)CCCO1	190 ± 3
C=[PH](C)C(=N)CCCO	310 ± 3
CP(C)/C(N)=C\CCO	358 ± 3
C=O.CCC(=N)P(C)C	400 ± 3
CCCO.CP(C)C#N	418 ± 3

---

CC(C)CC=N
C=CC.C=CN	268 ± 2
CC(C)/C=C/N	288 ± 2
C=C(C)C.C=N	319 ± 2
C=C(C)C.[CH]N	341 ± 2
CC(C)C.[C-]#[NH+]	373 ± 2
C[C@@H]1C[C@H](N)C1	404 ± 2
C#N.CC(C)C	425 ± 2

---

N=C(N)CC(F)F
NC(N)=CC(F)F	243 ± 2
N.N#CCC(F)F	273 ± 2
F.N=C(N)/C=C/F	273 ± 2
[NH-]/C([NH3+])=C/C(F)F	320 ± 2
F.N=C1CC(F)N1	338 ± 2
C=CF.N=C(N)F	372 ± 2
F.NC1=NC(F)C1	390 ± 2
CC(F)F.N=C=N	399 ± 2
N[C@]1(F)C[C@@H](F)N1	401 ± 2
CC(F)F.N#CN	433 ± 2

---

CC(=O)NC(=N)CC1CC1
CC(=N)O.N#CCC1CC1	155 ± 3
CC(=O)/N=C(/N)CC1CC1	235 ± 3
C1=CC1.C=C(N)NC(C)=O	360 ± 3
CC(=O)N/C(N)=C\C1CC1	371 ± 3
CC(=O)NC#N.CC1CC1	472 ± 3

---

N=C(CO)CCCO
NC1(CCCO)CO1	184 ± 2
NC1(CO)CCCO1	196 ± 2
N/C(=C/O)CCCO	288 ± 2
C=O.CCC(=N)CO	398 ± 2
C=O.N=CCCCO	418 ± 2

---

C=C(C)C(=N)CCN
CC1CNCCC1=N	214 ± 2
C=C(C)/C(N)=C/CN	222 ± 2
CC1(C)NCCC1=N	239 ± 2
CC1=C(N)CCNC1	289 ± 3

---

C#CCC(=N)c1ccncc1
C#C/C=C(/N)c1ccncc1	255 ± 3
C=C=CC1C=NC=CC1=C=N	264 ± 3
N=C1CC2=C[C@H]3C=C1[C@@H]2C=N3	307 ± 3
N=C1C=C=C[C@H]2C=NC=C[C@@H]12	438 ± 3
C#CCC#N.c1ccncc1	442 ± 3

---

C=CCCC(=N)CC(C)=O
C=CCCC(=N)CC(=C)O	295 ± 3
CC(=O)CC(=N)[C@H]1C[C@@H]1C	316 ± 9
CC(=O)CC1=NC(C)CC1	323 ± 3
C=CCCC#N.CC(C)=O	386 ± 3
C=CCC.CC(=O)CC#N	421 ± 3